Loss of methane, calculated barrier (gas phase, electronic energies; closed-shell steps only)

barrier in kJ/mol
CC(O)=C=C=CP → C.O=C=C=C=CP: 384 ± 2
CC(=O)NCCOO → C.O=C=NCCOO: 366 ± 2
CN[SiH](C)C → C.C/N=[SiH]/C: 348 ± 2
C[C@@H](O)[C@](C)(F)CCl → C.CC(F)(C=O)CCl: 394 ± 2
COC(C)CC=S → C.CC(=O)CC=S: 382 ± 9
CC(=O)NC(C)OO → C.CC(N=C=O)OO: 368 ± 2
CCC1(C)CCCN1S → C.C/C=C1\CCCN1S: 380 ± 9
CO/C(C)=C(C)/C=C\O → C.COC(C)=C=CC=O: 326 ± 2
C[C@@H]1CC[C@H](C)/C1=C/O → C.CC1CCC=C1C=O: 266 ± 2
BCCC(C)S → BCCC=S.C: 371 ± 9
COCC(C=[N+](C)C)C1CC1 → C.C[N+]#CC(COC)C1CC1: 456 ± 9
CC=C=CCC(C)(O)Cl → C.CC=C=CCC(=O)Cl: 384 ± 3
C=CC/C(COCC)=C(\C)N → C.C=CCC(=C=N)COCC: 451 ± 9